Isomers by computed energy, kJ/mol (gas phase, no zero-point energy; best shapes found)

isomer,energy
O=C1CCOCCO1,0
C=COC(=O)CCO,11 ± 1
C=COC1(O)CCO1,112 ± 1
C=CO/C(O)=C/CO,121 ± 1

---

isomer,energy
C=C1CCC(C)=CC1(N)Cl,0
C=C1CC[C@@]2(C)C[C@]1(Cl)N2,57 ± 3
C=C(C)[C@@H]1CC(=C)[C@]1(N)Cl,112 ± 3